Calculated relative energies of isomers, kcal/mol (electronic energies, gas phase; best shapes found; machine-learned potential, ±0.6 kcal/mol)

isomer,energy
NCC(=O)/C=C1\OC1=S,0.0
NCC(O)=C=C1SC1=O,4.0
NCC(=O)/C=C(\[O-])C#[S+],6.2
OC1(/C=C2\OC2=S)CN1,23.7